Easiest reactions found, calculated (electronic energies, gas phase; products apart; closed-shell steps only)

From C=C(O)C(C)(N)CCF

| product | reaction energy (kcal/mol) | barrier (kcal/mol) | kind |
|---|---|---|---|
| CC(=O)C(C)(N)CCF | -10 ± 1 | 59 ± 1 | [1,3] hydrogen shift |
| C=CC(C)(N)C(=C)O.F | 13 ± 1 | 66 ± 1 | loss of hydrogen fluoride |
| C=C(O)/C(C)=C/CF.N | 16 ± 1 | 70 ± 1 | loss of ammonia |
| C=C(O)C(=C)CCF.N | 16 ± 1 | 76 ± 1 | loss of ammonia |
| C#CC(C)(N)CCF.O | 32 ± 1 | 87 ± 1 | loss of water |
| C=C=O.CC(N)CCF | 20 ± 1 | 92 ± 2 | loss of ketene |


From C#CCC/C(O[BH-](C)C)=[S+]/C

| product | reaction energy (kcal/mol) | barrier (kcal/mol) | kind |
|---|---|---|---|
| C#CCCC(OB(C)C)SC | -33 ± 1 | 19 ± 1 | [1,3] hydrogen shift |
| C=C=COC(=C)SC.CBC | 42 ± 1 | 60 ± 1 |  |
| CBOC1(SC)CC/C1=C\C | -35 ± 1 | 81 ± 1 |  |


From CC1=CO[C@H](O)[C@@H]1C

| product | reaction energy (kcal/mol) | barrier (kcal/mol) | kind |
|---|---|---|---|
| C[C@@H](C=O)[C@@H](C)C=O | -1 ± 1 | 43 ± 1 |  |
| C/C(=C/O)C(C)C=O | 5 ± 1 | 44 ± 1 |  |
| C/C(=C\O)C(C)C=O | 7 ± 1 | 68 ± 1 |  |
| C=C(C)C(C)C(=O)O | -16 ± 1 | 99 ± 1 |  |